Computed reactions and their energies (electronic energies, gas phase; relative to separate molecules; products in contact)

C1=CP2CN2C1.CSC(=O)C=S

| product | reaction energy (kcal/mol) |
|---|---|
| CS/C([O-])=C/[S+]1C2CN3CP3C21 | 10 ± 1 |
| CSC(=O)CSC1C=CN2CP12 | -26 ± 1 |
| CSC1=CS[C@@H]2CN3CP3[C@@H]2O1 | -17 ± 1 |
| C1=CP2C[N+]2=C1.CS/C(O)=C/[S-] | 22 ± 2 |